Calculated reaction energies (electronic energies, gas phase; reactants and products apart; machine-learned potential, ±0.7 kcal/mol)

product, reaction energy (kcal/mol)

Reactions of CC1=NC(C(F)=S)=CB1
CC1B=CC(C(F)=S)=N1	+30
CC1=BCC(C(F)=S)=N1	+28
B/C=C(\N=C=C)C(F)=S	+22
CC1=N[C@@]2(F)C(=S)[C@H]2B1	+15
C=C1BC=C(C(F)=S)N1	-21
Reactions of N[C@@H](O)[C@@]1(Br)CC[C@H]1CF
N.O=C[C@@]1(Br)CC[C@H]1CF	+12
Br.N/C(O)=C1/CCC1CF	+18
N=C[C@@]1(Br)CC[C@H]1CF.O	+14
Br.N[C@@H](O)C1=CC[C@H]1CF	+26
C=C(Br)C(N)O.C=CCF	+27
FC[C@@H]1CC[C@H]1Br.NC=O	+3
N[C@@H]1CC[C@@H](CF)[C@]1(O)Br	-18
Reactions of C=CC(Br)(OCO)C(C)=S
Br.C=C=C(OCO)C(C)=S	+28
C/C=C(/Br)C(C)=S.O=CO	-12
C=CC(O)(Br)C(C)=S.C=O	+10
CC(=S)[C@@]1(Br)OCO[C@H]1C	-13
CC(=S)C1(Br)CCOCO1	-17
C=C[C@@]1(Br)OCOS[C@H]1C	-1
Reactions of C/C(C=N)=C\F.CP1CC1(C)F
C/C(=C/N)[C@@H](F)CP1C[C@]1(C)F	-16
C/C(=C/N)[C@@H](F)C[C@@]1(F)CP1C	-13